[R]CN=NC (loss of hydrogen): computed barriers against R (electronic energies, gas phase; closed-shell steps only; lowest routes found; from a machine-learned potential, ±0.5 kcal/mol)

R = dimethylamino: C/N=N\CN(C)C → C=N/N=C\N(C)C.[H][H]

barrier, kcal/mol
C/N=N\CN(C)C → C=N/N=C\N(C)C.[H][H]: 63
C/N=N\CCF → C=N/N=C\CF.[H][H]: 70
C#CCC/N=N\C → C#CC/C=N\N=C.[H][H]: 71
C/N=N\COC → C=N/N=C\OC.[H][H]: 65
C=CC/N=N\C → C=C/C=N\N=C.[H][H]: 65
C/N=N\CC1CC1 → C=N/N=C\C1CC1.[H][H]: 67
C/N=N\CC1CO1 → C=N/N=C\C1CO1.[H][H]: 70
C#CC/N=N\C → C#C/C=N\N=C.[H][H]: 64